Calculated reaction path (gas phase, electronic energies; machine-learned potential, ±0.6 kcal/mol)

C[C@]1(C(=O)S)S[C@@]23O[C@@H]2CN[C@H]31 → CC1=C(S)O[C@@H]2NC[C@H]3O[C@]32S1 ([1,3] shift of a group)

Start (Å)
C 0.68 2.41 -0.52
C 0.16 1.16 0.17
S 0.79 0.93 1.90
C -1.35 0.97 0.12
O -1.94 0.16 0.79
S -2.20 2.00 -1.07
H 0.43 2.38 -1.58
H 1.76 2.44 -0.42
H 0.26 3.31 -0.09
H -3.38 1.43 -0.81
C 0.85 -0.19 -0.28
C 0.97 -0.68 1.12
O 1.70 -1.84 1.39
C 0.24 -1.92 1.26
C -0.28 -2.29 -0.11
N 0.12 -1.19 -1.02
H 1.81 0.07 -0.75
H -0.28 -2.19 2.16
H 0.13 -3.25 -0.45
H -1.36 -2.37 -0.05
H 0.66 -1.53 -1.80

Saddle point (Å), 35.8 kcal/mol above the start
C 0.73 3.08 0.05
C 0.16 1.72 0.30
S 0.90 0.81 1.62
C -1.01 1.22 -0.26
O -1.52 0.08 -0.09
S -1.84 2.34 -1.43
H 0.47 3.43 -0.95
H 1.82 3.06 0.12
H 0.37 3.83 0.75
H -2.72 1.41 -1.78
C 0.71 -0.87 -0.59
C 0.82 -0.79 0.88
O 1.61 -1.91 1.37
C 0.17 -2.00 1.36
C -0.38 -2.75 0.18
N 0.17 -1.98 -0.94
H 1.09 -0.14 -1.30
H -0.32 -2.04 2.32
H -0.05 -3.79 0.11
H -1.46 -2.67 0.15
H 0.03 -2.24 -1.91

Product (Å), 1.1 kcal/mol from the start
C 0.65 3.24 0.33
C 0.32 1.78 0.18
S 1.11 0.78 1.40
C -0.54 1.28 -0.73
O -0.82 -0.05 -0.88
S -1.53 2.31 -1.76
H 0.29 3.81 -0.51
H 1.73 3.36 0.41
H 0.21 3.64 1.24
H -1.32 1.60 -2.88
C 0.31 -0.93 -0.68
C 0.71 -0.82 0.78
O 1.49 -1.90 1.27
C 0.06 -1.92 1.48
C -0.68 -2.75 0.46
N -0.10 -2.29 -0.80
H 1.09 -0.66 -1.38
H -0.27 -1.86 2.51
H -0.51 -3.82 0.59
H -1.75 -2.54 0.56
H -0.68 -2.45 -1.61

Changing bonds at start, saddle and product (Å; atoms numbered as listed): C2–C11 1.58, 2.79, 2.85; O5–C11 3.01, 2.48, 1.45


C#CC(F)(CC)NC → C#C/C(CC)=N\C.F (loss of hydrogen fluoride)

Start (Å)
C -0.98 -1.01 -2.09
C -0.43 -0.50 -1.14
C 0.21 0.09 0.04
F 1.60 -0.16 -0.11
C -0.22 -0.60 1.33
C 0.12 -2.08 1.36
N -0.04 1.48 0.12
C 0.39 2.28 -1.03
H -1.46 -1.45 -2.92
H -1.29 -0.44 1.43
H 0.28 -0.08 2.14
H 1.19 -2.24 1.30
H -0.35 -2.61 0.53
H -0.24 -2.53 2.29
H 0.35 1.84 0.98
H 1.46 2.18 -1.24
H -0.16 1.97 -1.91
H 0.16 3.32 -0.83

Saddle point (Å), 36.5 kcal/mol above the start
C -0.96 -0.99 -2.17
C -0.63 -0.43 -1.16
C -0.25 0.17 0.07
F 1.99 0.12 0.67
C -0.47 -0.58 1.34
C 0.10 -1.99 1.31
N 0.11 1.42 0.09
C 0.46 2.17 -1.10
H -1.23 -1.49 -3.07
H -1.56 -0.61 1.47
H -0.04 -0.01 2.15
H 1.18 -1.90 1.18
H -0.33 -2.58 0.50
H -0.12 -2.49 2.25
H 0.71 1.59 0.90
H 1.47 1.89 -1.39
H -0.24 1.93 -1.90
H 0.41 3.23 -0.88

Product (Å), -4.2 kcal/mol from the start
C -1.57 -0.82 -2.17
C -0.98 -0.37 -1.21
C -0.30 0.11 -0.04
F 1.67 1.82 2.17
C -0.51 -0.68 1.22
C 0.16 -2.05 1.14
N 0.48 1.12 -0.04
C 0.73 1.86 -1.26
H -2.08 -1.21 -3.01
H -1.59 -0.80 1.38
H -0.10 -0.11 2.05
H 1.23 -1.94 1.02
H -0.23 -2.62 0.29
H -0.03 -2.62 2.05
H 1.24 1.59 1.35
H 1.77 1.72 -1.54
H 0.09 1.56 -2.09
H 0.59 2.92 -1.05

Changing bonds at start, saddle and product (Å; atoms numbered as listed): C3–F4 1.42, 2.31, 3.42; N7–H15 1.01, 1.02, 1.65; F4–H15 2.60, 1.97, 0.95


N/C=C(/S)OCN → C=N.NCC(=O)S

Start (Å)
N 1.16 1.25 -1.53
C 0.05 1.51 -0.74
C -0.26 0.80 0.36
S -1.81 0.99 1.17
O 0.64 -0.14 0.81
C 0.15 -1.49 0.85
N -0.34 -2.00 -0.38
H 1.87 0.72 -1.05
H 1.54 2.06 -1.98
H -0.61 2.30 -1.06
H -1.33 1.38 2.36
H 1.01 -2.07 1.19
H -0.65 -1.55 1.59
H 0.34 -1.90 -1.13
H -1.19 -1.55 -0.67

Saddle point (Å), 36.3 kcal/mol above the start
N 1.02 0.95 -1.50
C -0.24 1.03 -0.80
C -0.24 0.93 0.60
S -1.85 1.21 1.38
O 0.70 0.44 1.25
C 0.20 -1.78 0.66
N -0.16 -1.57 -0.57
H 1.76 0.88 -0.82
H 1.18 1.79 -2.05
H -1.04 1.53 -1.31
H -1.39 0.87 2.59
H 1.19 -2.14 0.91
H -0.55 -1.71 1.43
H 0.61 -1.65 -1.23
H -0.62 -0.48 -0.74

Product (Å), 0.0 kcal/mol from the start
N 0.56 1.16 -1.56
C -0.75 1.17 -0.95
C -0.77 1.03 0.56
S -2.42 0.79 1.21
O 0.20 1.09 1.27
C 1.34 -1.91 0.73
N 0.97 -1.80 -0.48
H 0.99 0.26 -1.37
H 1.14 1.86 -1.13
H -1.27 2.09 -1.19
H -2.02 0.81 2.48
H 1.61 -2.86 1.19
H 1.39 -1.02 1.34
H 0.96 -2.71 -0.94
H -1.35 0.35 -1.37

Bond lengths, start to saddle to product (Å; atoms in order): O5–C6 1.45, 2.35, 3.26; N7–H15 1.01, 1.19, 3.28; C2–H15 3.30, 1.56, 1.09